Loss of methanol, calculated reaction energy (electronic energies, gas phase; products apart; closed-shell steps only; from a machine-learned potential, ±3 kJ/mol)

reaction energy in kJ/mol
C/C=C/CC(C)(N)OC>>C/C=C/C=C(/C)N.CO  54
COC1(C)OC(=S)C(C)(C)O1>>C=C1OC(=S)C(C)(C)O1.CO  117
CO[C@@]1([C@@H](C)F)C[C@@H](C)O1>>CO.C[C@@H]1C=C([C@@H](C)F)O1  133
COC(C)(CF)C(N)=S>>C=C(CF)C(N)=S.CO  79
CO[C@]1(C)C[C@@H](/N=C/CF)C1>>CC1=CC(/N=C/CF)C1.CO  92
COC1(C)C=C(C)C1=N>>C=C1C=C(C)C1=N.CO  82
C/C=C/CC(C)(N)OC>>C/C=C/CC(C)=N.CO  63
CCOCC(N[SiH2]S)OC>>CCOC/C=N/[SiH2]S.CO  85
CC#CSC(N)(S)OC>>CC#CSC(N)=S.CO  -9
COCC(C)(N)N>>CC1(N)CN1.CO  123
COC(C)CC#CCl>>C=CCC#CCl.CO  86
C/C(O)=C/P(F)CO>>CC(=O)/C=P/F.CO  77